[1,3] hydrogen shift, calculated (gas phase, no zero-point energy; closed-shell steps only)

(barrier, reaction energy; kJ/mol)
CONC(=O)NC(F)F | CO/N=C(/O)NC(F)F | 198 ± 3 | 43 ± 3
ON1PCC1(S)Br | O[NH+]1PCC1([S-])Br | 134 ± 2 | 45 ± 2
C/C=C/C(C)/N=C(/CC)SN | C/C=C(/NC(C)/C=C/C)SN | 271 ± 3 | 26 ± 3
C=CNC(=O)NCOC | C=C/N=C(\[O-])[NH2+]COC | 214 ± 3 | 139 ± 3
CC(C)NC(N)=O | CC(C)/N=C(\N)O | 195 ± 2 | 65 ± 2
COCNC(=O)NS(C)(=O)=O | COCN/C(O)=N\S(C)(=O)=O | 168 ± 3 | 36 ± 3
NC(=O)NC(F)(F)F | N=C(O)NC(F)(F)F | 212 ± 2 | 63 ± 2
COC(=O)NC(=O)NC(F)(F)F | CO/C(O)=N\C(=O)NC(F)(F)F | 228 ± 4 | 103 ± 4
N#Cc1ccc(NC(N)=O)cc1 | N#CC1=CC/C(=N/C(N)=O)C=C1 | 332 ± 4 | 129 ± 4
COC(=O)NC(=O)NOC(C)=O | COC(=O)/N=C(/O)NOC(C)=O | 188 ± 4 | 63 ± 4
CCNC(N)=O | CCNC(=N)O | 197 ± 2 | 63 ± 2
O=C(N[SiH3])N[N+](=O)[O-] | O=C(/N=[N+](\[O-])O)N[SiH3] | 148 ± 2 | 32 ± 2
CC(=O)CNC(=O)NN | CC(=O)C/N=C(\[O-])[NH2+]N | 210 ± 3 | 134 ± 3
NCNC(=O)NCCl | NCN/C(O)=N\CCl | 194 ± 2 | 63 ± 2
C=CNC(=O)NC(N)=O | C=CNC(=O)NC(=N)O | 243 ± 3 | 69 ± 3
CC(C)(C)NC(=O)NN | CC(C)(C)[NH2+]/C([O-])=N/N | 198 ± 3 | 118 ± 3
NCNC(=O)NOC(F)(F)F | NC[NH2+]/C([O-])=N/OC(F)(F)F | 205 ± 3 | 108 ± 3
CC(C)NC(=O)NCC#N | CC(C)N/C(O)=N\CC#N | 198 ± 3 | 67 ± 3
CONC(=O)NC1CCC1 | CO/N=C(\[O-])[NH2+]C1CCC1 | 206 ± 3 | 122 ± 3
CN(C)NC(=O)NC1CC1 | CN(C)/N=C(\[O-])[NH2+]C1CC1 | 207 ± 3 | 132 ± 3
NC(=O)NC(N)=O | NC(=O)/N=C(\N)O | 168 ± 2 | 41 ± 2
CC#CNC(=O)NB(O)O | CC#C/N=C(\[O-])[NH2+]B(O)O | 233 ± 3 | 145 ± 3
CN(C)NC(=O)NCCO | CN(C)/N=C(\[O-])[NH2+]CCO | 186 ± 3 | 99 ± 3
CC(C)(C)NC(=O)NC(F)F | CC(C)(C)[NH2+]/C([O-])=N/C(F)F | 190 ± 3 | 107 ± 3
NC(=O)NC(F)F | N/C(O)=N\C(F)F | 189 ± 2 | 49 ± 2